Substituent effects on [R]NCC(=O)O, calculated (gas phase, no zero-point energy; closed-shell steps only; lowest routes found; from a machine-learned potential, ±0.5 kcal/mol)

R = ethynyl: C#CNCC(=O)O → C#CN1CC1(O)O

| R | barrier (kcal/mol) | reaction energy (kcal/mol) |
|---|---|---|
| cyano | 54.0 | 38.1 |
| methylsulfonyl | 54.2 | 36.8 |
| ethynyl | 58.0 | 37.1 |
| bromo | 61.4 | 36.0 |
| chloro | 61.8 | 35.9 |
| difluoromethyl | 62.2 | 38.3 |
| fluoro | 64.9 | 35.1 |
| dihydroxyboryl | 65.6 | 41.3 |
| mercapto | 65.7 | 37.9 |
| isopropenyl | 66.0 | 39.0 |
| chloromethyl | 67.1 | 39.2 |
| dimethylamino | 67.4 | 31.6 |
| oxiranyl | 68.2 | 37.5 |
| fluoromethyl | 68.4 | 39.2 |
| cyclopropyl | 69.4 | 35.4 |
| hydroxy | 70.2 | 34.3 |
| cyclobutyl | 70.7 | 34.1 |